Computed reactions, easiest found (gas phase, no zero-point energy; products apart, ions in contact; from a machine-learned potential)

Start: CCCC#[NH+]
  CC(C)C#[NH+]   ΔE -7 ± 1 kJ/mol, barrier 220 ± 2 kJ/mol
  C=C.C=C=[NH2+]   ΔE +144 ± 2 kJ/mol, barrier 231 ± 1 kJ/mol
  CCC=C=[NH2+]   ΔE +43 ± 1 kJ/mol, barrier 365 ± 1 kJ/mol

* * *

Start: CC(C)(N)C(C)(CN)C(=O)O
  CC(C)=N.CC(CN)=C(O)O   ΔE +137 ± 3 kJ/mol, barrier 177 ± 3 kJ/mol
  C.CC(=N)C(C)(CN)C(=O)O   ΔE +47 ± 3 kJ/mol, barrier 344 ± 9 kJ/mol